Calculated barriers for different R in [R]C(=O)CP(C)C ([1,3] hydrogen shift) (gas phase, electronic energies; closed-shell steps only; lowest routes found; ±0.02 eV)

R = chloro: CP(C)CC(=O)Cl → CP(C)/C=C(\O)Cl

barrier, eV
CP(C)CC(=O)P(C)C → CP(C)/C=C(\O)P(C)C: 2.80
CP(C)CC(=O)[SiH3] → CP(C)/C=C(\O)[SiH3]: 2.82
CP(C)CC(=O)C(C)(C)C → CP(C)/C=C(\O)C(C)(C)C: 2.85
CP(C)CC=O → CP(C)/C=C\O: 2.88
CP(C)CC(=O)Cl → CP(C)/C=C(\O)Cl: 3.17